Calculated reactions (gas phase, electronic energies; relative to separate molecules; closed-shell steps only)

NNS[C:3](S)=[O:4].O=c1ooc([OH:2])[cH:1]1 → NNS[C:3](S)([CH:1]1C(=O)OOC1=[O:2])[OH:4] (addition): broken O2–H5; formed C1–C3, H5–O4; barrier 24.3 ± 0.9 kcal/mol

NN[S:3][C:4](=O)[SH:5].O=c1ooc([OH:2])[cH:1]1 → NN[SH:3].O=C1OOC(=[O:2])[CH2:1]1.O=[C:4]=[S:5] (fragmentation): broken O2–H6, S3–C4, S5–H7; formed C1–H7, H6–S3; barrier 26.3 ± 0.9 kcal/mol

NNSC(=[O:3])[SH:4].O=c1oo[c:2](O)[cH:1]1 → NNSC([O:3][C:2]1(O)OOC(=O)[CH2:1]1)=[S:4] (addition): broken S4–H5; formed C1–H5, C2–O3; barrier 29.1 ± 0.9 kcal/mol

NNSC(=O)[SH:3].Oc1c[c:2](=[O:1])oo1 → NNSC(=O)[S:3][C:2]1([OH:1])C=C(O)OO1 (addition): broken S3–H4; formed O1–H4, C2–S3; barrier 34.1 ± 0.9 kcal/mol

---

N[C@@]12CN(C[NH:1]1)[C@@H](Cl)[C:2]2=[S:3] → N[C@@]12CN3C[N:1]1[C@:2]2([SH:3])[C@@H]3Cl (rearrangement): broken N1–H4; formed N1–C2, S3–H4; barrier 41.2 ± 0.7 kcal/mol

S=C1[C@@H](Cl)N2C[C@@:2]1([NH2:1])[NH:3]C2 → S=C1C(Cl)N(C[NH2:3])C[C:2]1=[NH:1] (rearrangement): broken N1–H4, C2–N3; formed N3–H4; barrier 63.1 ± 0.7 kcal/mol

S=[C:3]1[C@H](Cl)N2CN[C@@:2]1([NH2:1])C2 → S=[CH:3]C(Cl)N1CN[C:2](=[NH:1])C1 (rearrangement): broken N1–H4, C2–C3; formed C3–H4; barrier 67.2 ± 0.7 kcal/mol

S=C1[C@H](Cl)N2CN[C@@:2]1([NH2:1])[CH2:3]2 → S=C1C(Cl)N([CH3:3])CN[C:2]1=[NH:1] (rearrangement): broken N1–H4, C2–C3; formed C3–H4; barrier 89.0 ± 0.8 kcal/mol

N[C@@]12C[N:1]([C@H](Cl)C1=S)[CH2:2][NH:3]2 → N[C@@]1([N:3]=[CH2:2])C[NH:1][C@H](Cl)C1=S (rearrangement): broken N1–C2, N3–H4; formed N1–H4; barrier 116.3 ± 0.7 kcal/mol

---

O/[CH:4]=C\[O:3][C:2]1([CH3:1])CCCO1 → C1CO[C:2](=[CH2:1])C1.O[CH2:4]C=[O:3] (fragmentation): broken C1–H5, C2–O3; formed C4–H5; barrier 45.3 ± 0.4 kcal/mol

C[C:1]1([O:2]/[CH:3]=C\[OH:4])OCC[CH2:5]1 → C([CH2:3][OH:2])=[O:4].C[C:1]1=[CH:5]CCO1 (fragmentation): broken C1–O2, O4–H6, C5–H7; formed O2–H6, C3–H7; barrier 47.4 ± 0.4 kcal/mol

C[C:1]1([O:2]/C=C\O)OCC[CH2:3]1 → C[C:1]1=[CH:3]CCO1.O/C=C\[OH:2] (fragmentation): broken C1–O2, C3–H4; formed O2–H4; barrier 54.6 ± 0.4 kcal/mol

O/C=C\O[C:2]1([CH3:1])CCC[O:3]1 → O/C=C\O[C:2](CCC[OH:3])=[CH2:1] (rearrangement): broken C1–H4, C2–O3; formed O3–H4; barrier 70.4 ± 0.4 kcal/mol

C[C:1]1(O/C=C\O)[CH2:2]CC[O:3]1 → C/[C:1](O/C=C\O)=[CH:2]\CC[OH:3] (rearrangement): broken C1–O3, C2–H4; formed O3–H4; barrier 82.7 ± 0.4 kcal/mol

CC1(O/C=C\O)C[CH2:1][CH2:2][O:3]1 → CC(C[CH:1]=[CH2:2])(O/C=C\O)[OH:3] (rearrangement): broken C1–H4, C2–O3; formed O3–H4; barrier 92.2 ± 0.4 kcal/mol

---

CCC/[CH:1]=C(/C)[PH2:2] → CCC[CH2:1]C(C)=[PH:2] ([1,3] hydrogen shift): broken P2–H3; formed C1–H3; barrier 63.0 ± 0.5 kcal/mol

C/C(=C/[CH2:2][CH2:1]C)[PH2:3] → CC(C=[CH2:2])=[PH:3].C[CH3:1] (loss of ethane): broken C1–C2, P3–H4; formed C1–H4; barrier 72.3 ± 0.5 kcal/mol

CCC/C=[C:1](/[CH3:2])[PH2:3] → CCCC=[C:1]=[CH2:2].[PH3:3] (fragmentation): broken C1–P3, C2–H4; formed P3–H4; barrier 84.8 ± 0.5 kcal/mol

C/[C:3](P)=[CH:2]/CC[CH3:1] → C[CH:3](P)[CH:2]1CC[CH2:1]1 (rearrangement): broken C1–H4; formed C1–C2, C3–H4; barrier 100.3 ± 0.5 kcal/mol

CCC/[CH:1]=[C:2](/C)[PH2:3] → CCC/[C:1](=[CH:2]/C)[PH2:3] (rearrangement): broken C1–H4, C2–P3; formed C1–P3, C2–H4; barrier 118.4 ± 2.1 kcal/mol

---

C[B:3]1CN[SiH2:4]1.FC1(Cl)C[CH:2]=[CH:1]1 → C[B:3]1CN[SiH2:4][C@H:2]2C[C@@](F)(Cl)[C@H:1]21 (two become one): broken B3–Si4; formed C1–B3, C2–Si4; barrier -0.8 ± 0.8 kcal/mol

C[B:4]1CN[SiH2:5]1.FC1([Cl:1])C[CH:3]=[CH:2]1 → C[B-:4]12CN[SiH:5]1[Cl+:1]C1(F)C[CH2:3][CH:2]12 (two become one): broken Si5–H6; formed Cl1–Si5, C2–B4, C3–H6; barrier 15.9 ± 0.8 kcal/mol

---

O[C:1]12C[N:4]1[CH2:3][CH2:2]2 → O[C:1](C[N:4]=[CH2:3])=[CH2:2] (rearrangement): broken C1–N4, C2–C3; barrier 37.0 ± 0.5 kcal/mol

C1C[N:3]2C[C:2]12[OH:1] → C1C[NH:3]C[C:2]1=[O:1] (rearrangement): broken O1–H4, C2–N3; formed N3–H4; barrier 44.3 ± 0.4 kcal/mol

O[C:1]12CC[N:2]1[CH2:3]2 → O[CH:1]1CC[N:2]=[CH:3]1 (rearrangement): broken C1–N2, C3–H4; formed C1–H4; barrier 46.4 ± 2.1 kcal/mol

C1C[C:2]2([OH:1])N1[CH2:3]2 → C1C[C:2](=[O:1])N1[CH3:3] (rearrangement): broken O1–H4, C2–C3; formed C3–H4; barrier 56.9 ± 0.4 kcal/mol

C1C[N:3]2[C:2]1([OH:1])[CH2:4]2 → C1C[N:3]=[C:2]1[CH2:4][OH:1] (rearrangement): broken O1–C2, N3–C4; formed O1–C4; barrier 70.5 ± 2.0 kcal/mol

C1N2C[CH2:3][C:2]12[OH:1] → C1N(C[CH3:3])[C:2]1=[O:1] (rearrangement): broken O1–H4, C2–C3; formed C3–H4; barrier 82.9 ± 0.4 kcal/mol

---

CC[C:1](C)=C=[N:2][NH:3][CH3:4] → CC[CH:1](C)C#[N:2].[NH:3]=[CH2:4] (fragmentation): broken N2–N3, C4–H5; formed C1–H5; barrier 28.4 ± 0.7 kcal/mol

CCC(C)=[C:1]=N[NH:2]C → CC/C(C)=[CH:1]/N=[N:2]/C ([1,3] hydrogen shift): broken N2–H3; formed C1–H3; barrier 52.7 ± 0.6 kcal/mol

CC[C:1](C)=C=[N:2][NH:3]C → CC[C:1](C)(C#[N:2])[NH:3]C ([1,3] shift of a group): broken N2–N3; formed C1–N3; barrier 55.2 ± 0.6 kcal/mol

---

CS/[CH:1]=C(\C)C(SCF)=[O:2] → CS[CH:1]1C(C)=C(SCF)[O:2]1 (ring closure (ring of 4)): formed C1–O2; barrier 49.7 ± 0.7 kcal/mol

CS/[CH:1]=C(\C)[C:2](=O)[S:3][CH2:4]F → CS[CH2:1]C(C)=[C:2]=O.F[CH:4]=[S:3] (fragmentation): broken C2–S3, C4–H5; formed C1–H5; barrier 57.7 ± 0.7 kcal/mol

CS/[CH:1]=C(\C)[C:2](=O)[S:3][CH2:4][F:5] → CS[CH:1](C(C)=[C:2]=O)[F:5].[S:3]=[CH2:4] (fragmentation): broken C2–S3, C4–F5; formed C1–F5; barrier 62.4 ± 0.7 kcal/mol

O=C(SCF)/C(=C/[S:2][CH3:1])[CH3:3] → O=C(SCF)C(C=[S:2])=[CH2:3].[CH4:1] (loss of methane): broken C1–S2, C3–H4; formed C1–H4; barrier 72.0 ± 0.8 kcal/mol

---

CB[C:3]#[C:4]OC.O=NC1=[N:1]O[CH2:2]1 → CB/[CH:3]=[C:4](\OC)[N:1]1O[CH:2]=C1N=O (addition): broken C2–H5; formed N1–C4, H5–C3; barrier 37.1 ± 2.2 kcal/mol

---

CCC(N)[S:2][CH3:3].FC(OCS)[SH:1] → CCC(N)[SH:2].FC(OCS)[S:1][CH3:3] (exchange): broken S1–H4, S2–C3; formed S1–C3, H4–S2; barrier 78.4 ± 0.8 kcal/mol

---

C[C:1](=C=[N:2][CH2:3][NH:4]O)NN → C[CH:1](C#[N:2])NN.O[N:4]=[CH2:3] (fragmentation): broken N2–C3, N4–H5; formed C1–H5; barrier 24.9 ± 0.6 kcal/mol

CC(=[C:1]=NCN[OH:2])[NH:3]N → CC(/[CH:1]=N/CN[OH:2])=[N:3]\N (rearrangement): broken O2–H4, N3–H5; formed C1–H4, O2–H5; barrier 43.2 ± 0.6 kcal/mol

CC(=[C:1]=NCNO)[NH:2][NH2:3] → CC(/[C:1](=N/CNO)[NH2:3])=[NH:2] ([1,3] shift of a group): broken N2–N3; formed C1–N3; barrier 53.7 ± 0.6 kcal/mol

CC(=C=N[CH2:1][NH:2][OH:3])NN → CC(=C=N[CH:1]=[NH:2])NN.[OH2:3] (loss of water): broken C1–H4, N2–O3; formed O3–H4; barrier 61.2 ± 0.6 kcal/mol

---

O=C(O)c1c[nH]c(=O)[n:2]c1[NH2:1] → O=C(O)c1c[nH]c(=O)[nH:2]c1=[NH:1] ([1,3] hydrogen shift): broken N1–H3; formed N2–H3; barrier 46.0 ± 0.8 kcal/mol

Nc1nc(=O)[nH]c[c:1]1[C:2](=O)[OH:3] → Nc1nc(=O)[nH]c[cH:1]1.O=[C:2]=[O:3] (loss of carbon dioxide): broken C1–C2, O3–H4; formed C1–H4; barrier 68.3 ± 0.8 kcal/mol

Nc1nc(=O)[nH:1]cc1C(O)=[O:2] → NC1=NC(=O)[N:1]=CC1=C(O)[OH:2] ([1,5] hydrogen shift): broken N1–H3; formed O2–H3; barrier 106.3 ± 0.8 kcal/mol